Isomers, calculated energies in kcal/mol (gas phase, electronic energies; best shapes found; ±0.5 kcal/mol)

CC(=O)[C@@H]1COC=C[C@H]1C < C=C1O[C@@H]2C[C@@H](C)[C@H]1CO2 ≈ C=C(C(C)=O)C(C)CC=O < CC1=C[C@@H]2OC[C@H]1[C@]2(C)O
0, 3, 3, 10